Addition, calculated (gas phase, no zero-point energy; relative to separate molecules; closed-shell steps only; ±0.7 kcal/mol)

barrier, reaction energy in kcal/mol
CN(C)C.COCCN=C=S>>COCC/N=C(\[S-])[N+](C)(C)C  7.0  -0.6
C=CCCN=C=S.C=P>>CPC/C=C\CN=C=S  15.3  -29.5
ClC1=CPCO1.[SiH3]C1=NN1>>[SiH3]C1=NN1C1(Cl)CPCO1  20.6  -26.8
BO.N#CCCN=C=S>>N#CCC/N=C\SBO  25.8  -29.3
CCO.N#CCN=C=S>>CCOC(=S)NCC#N  28.9  -23.5
CNC.O=C(O)CN=C=S>>CN(C)C(O)(O)CN=C=S  30.8  -4.1
CC(=O)CN=C=S.[SiH4]>>CC(=O)CN([SiH3])C=S  36.2  -32.6
COCCN=C=S.NO>>COCC/N=C(/S)ON  42.9  +3.4
Fc1cncs1.OC1(F)C=NC1>>O[C@]1(F)C=N[C@H]1[C@@H]1N=CS[C@H]1F  43.4  -17.0
O=C(O)CCN=C=S.c1cc[nH]c1>>O=C(O)C/C=N/C(=S)C1CC=CN1  45.7  +12.2
C/C(C#N)=C/O.C/N=C(\S)NS>>C/N=C(\S)N(S)[C@H](O)[C@H](C)C#N  50.3  -19.1
C#CNCC=C.N[C@H]1[C@H]2CCN12>>C#CNCCCN[C@H]1[C@H]2CCN12  52.6  -18.3
OB(O)CN=C=S.P>>OB(O)CNC(P)=S  56.2  -16.9
CC(C)CN=C=S.P>>CC(C)C/N=C/SP  60.9  -10.0
Nc1ccccc1.[SiH3]CN=C=S>>N=C1C=CC=CC1N(C=S)C[SiH3]  65.7  +18.2